Lowest calculated barriers found (gas phase, no zero-point energy; products apart; closed-shell steps only; machine-learned potential)

C/C=N\COC(N)OCC

| product | reaction energy (kJ/mol) | barrier (kJ/mol) |
|---|---|---|
| C=NCC.CCOC(N)=O | -82 ± 3 | 195 ± 3 |
| C/C=N\COC=N.CCO | 49 ± 3 | 223 ± 3 |

* * *

CC1=NC(C)CC(=O)N1C

| product | reaction energy (kJ/mol) | barrier (kJ/mol) |
|---|---|---|
| C=C([O-])/[N+](C)=C(C)\N=C\C | 252 ± 3 | 261 ± 3 |
| CC1=[N+](C)C([O-])=CC(C)N1 | 135 ± 3 | 271 ± 3 |
| C/N=C(C)/N=C(/C)CC=O | 150 ± 3 | 272 ± 3 |
| C/N=C(C)/N=C\CC(C)=O | 146 ± 3 | 328 ± 3 |
| C.CC1=NC(C)=NC(=O)C1 | 83 ± 3 | 376 ± 3 |

* * *

C[C@H]1CS[C@H](S)C[C@@H]1C

| product | reaction energy (kJ/mol) | barrier (kJ/mol) |
|---|---|---|
| C[C@@H](CS)[C@@H](C)CC=S | 90 ± 3 | 203 ± 3 |
| CC1C[SH+]C([S-])CC1C | 164 ± 3 | 211 ± 3 |
| C[C@@H](/C=C/S)[C@@H](C)CS | 90 ± 3 | 304 ± 9 |